Calculated reactions, lowest barriers found (gas phase, electronic energies; from a machine-learned potential, ±0.5 kcal/mol)

CC(C)=C(C)C=N

| product | barrier (kcal/mol) | reaction energy (kcal/mol) | kind |
|---|---|---|---|
| C=C(C)/C(C)=C\N | 31 | 2 | [1,5] hydrogen shift |
| CC1=CNC1(C)C | 48 | 16 | ring closure (ring of 4) |